N=Cc1ccco1 with 6 partners: lowest computed barriers found (electronic energies, gas phase; relative to separate molecules; ±0.7 kcal/mol)

| partner | products | barrier (kcal/mol) | reaction energy (kcal/mol) |
|---|---|---|---|
| hydrogen chloride | NC(Cl)c1ccco1 | 5.5 | -13.3 |
| formonitrile oxide | C1=NOC(c2ccco2)N1 | 11.0 | -37.5 |
| methyl vinyl ether | CO[C@@H]1C[C@]2(C=N)C=C[C@H]1O2 | 31.7 | -6.4 |
| acetic acid | CC(=O)O[C@@H]1C=C[C@@H](C=N)O1 | 38.9 | +5.0 |
| methanethiol | CS[C@@H]1C=C[C@@H](C=N)O1 | 42.1 | -0.6 |
| imidazole | C1=C[C@@H]2C(=CN[C@H]3NC=N[C@H]32)O1 | 43.1 | +5.0 |